Addition: 6 computed examples (gas phase, no zero-point energy; relative to separate molecules; closed-shell steps only; from a machine-learned potential, ±3 kJ/mol)

(barrier, reaction energy; kJ/mol)
C=C(C)/C=N\Cl.O/C=C(\O)S → C=C(C)[C@H](NCl)[C@@H](O)C(O)=S: 63, -111
CSC(=N)ON.O=NC1NOO1 → CSC(N)(ON)O/N=C1\NOO1: 77, -137
C/N=C\C(=O)Br.C[C@H]1C(=O)[C@H]1S → C=N[C@@H](C(=O)Br)[C@@]1(O)[C@@H](S)[C@H]1C: 127, -128
C1=NCPC1.CC(=O)S → CC(O)(S)N1C=CPC1: 188, -2
CC[BH-]1[NH2+]C1C.NCON=C=O → CC1[NH2+][BH-]1CCC(=O)NOCN: 229, -112
C1=NCPC1.CC(=O)S → CC(S)OP1CC=NC1: 248, -68